Loss of ethylene: 6 computed examples (gas phase, electronic energies; products apart, ions in contact; closed-shell steps only; ±0.6 kcal/mol)

barrier, reaction energy in kcal/mol
S=C=C1NCCS1 | C=C.N=C1SC1=S | 55.1 | 29.2
CCSC(C)(N)SCC[SiH3] | C=C.CC(N)(S)SCC[SiH3] | 76.5 | 24.6
CC/N=C(\F)CCSN | C=C.N=C(F)CCSN | 78.5 | 21.8
CCN/C(C)=C(/C)Br | C/C(N)=C(\C)Br.C=C | 79.6 | 19.1
CCCOP(=O)([O-])OC | C=C.COP(=O)([O-])OC | 91.5 | 22.6
CBN(CC)CC(C)=C=NCl | C=C.CBNCC(C)=C=NCl | 94.8 | 19.4